Computed activation energies (gas phase, electronic energies; ±0.7 kcal/mol)

Reactions of CC1=NCC(/C=C\Cl)ON1
1. C=NC(C)=N.O=C/C=C\Cl; barrier 31.2 kcal/mol
2. C[C@]12N=C[C@H](ON1)[C@H]2CCl; barrier 71.4 kcal/mol